Isomers, calculated energies in kJ/mol (electronic energies, gas phase; best shapes found; ±1.8 kJ/mol)

C=C=C=C(F)N=C=O  0
C=C=C1C(=O)N=C1F  22
C=C=C=C=NC(=O)F  33
O=C1CC#CC(F)=N1  76

---

C=CCN=C=O  0
O=C=NC1CC1  25
C=C(C)OC#N  82
C=CCOC#N  106
N#COC1CC1  135

---

C=C(CC)C(O)CC  0
CC/C=C(\CC)CO  9
CC[C@@H]1O[C@]1(C)CC  27

---

C=C(OC)C(=S)CC  0
C=C(OC)/C(S)=C\C  14
C=C/C(S)=C(\C)OC  16